Loss of ammonia, calculated barrier (gas phase, electronic energies; closed-shell steps only; from a machine-learned potential)

(barrier; eV)
- NC[C@H]1CC[C@@H]1C(N)=O → N.NCC1CCC1=C=O: 3.59 ± 0.03
- BC(F)CN → BC(=C)F.N: 1.84 ± 0.02
- CCN1C[C@H](N)C[C@@]1(C)CF → CCN1CC=CC1(C)CF.N: 3.13 ± 0.03
- NC(=O)[C@H]1CC[C@@H]1CF → N.O=C=C1CCC1CF: 3.43 ± 0.03
- CCC(C)(N)CN=O → CC/C(C)=C/N=O.N: 2.22 ± 0.02
- C=C(C)[C@H](S)[C@H](C)CN → C=C(C)C(S)C(=C)C.N: 3.20 ± 0.03
- C[C@](F)([SiH3])[C@@](C)(N)CO → C=C(CO)C(C)(F)[SiH3].N: 3.05 ± 0.03
- NC[C@H]1CC[C@@H]1C(F)(F)F → C=C1CCC1C(F)(F)F.N: 3.02 ± 0.03
- CN1CCC(N)CO1 → CN1CCC=CO1.N: 3.40 ± 0.03
- CCCC(N)C#CF → CC/C=C/C#CF.N: 3.28 ± 0.02
- C/C(=C\Br)C(N)N → C/C(C=N)=C\Br.N: 2.46 ± 0.02
- NC(=O)C1CCC1 → N.O=C=C1CCC1: 3.45 ± 0.02
- CC[C@H]1C[C@@H](N)C=C=C1S → CCC1C=CC=C=C1S.N: 2.93 ± 0.03
- CCCCC(=S)C(O)NN → CCCCC(=S)C(=N)O.N: 2.43 ± 0.03
- NC1NC=C(C#CF)ON1 → FC#CC1=CN=CNO1.N: 2.27 ± 0.03